Calculated reactions, lowest barriers found (electronic energies, gas phase; products in contact; from a machine-learned potential)

Start: CC(=O)OC(=O)CC(=O)[O-]
* CC1([O-])OC(=O)CC(=O)O1, activation energy 1.4 ± 0.4 kcal/mol, ΔE +0.9 ± 0.5 kcal/mol
* C=C([O-])OC(C)=O.O=C=O, activation energy 14.7 ± 0.4 kcal/mol, ΔE +13.1 ± 0.4 kcal/mol
* CC(=O)[O-].O=C1CC(=O)O1, activation energy 20.8 ± 0.4 kcal/mol, ΔE +19.6 ± 0.4 kcal/mol
* CC(=O)OC(=O)/C=C(\[O-])O, activation energy 40.4 ± 0.5 kcal/mol, ΔE +3.5 ± 0.4 kcal/mol
* CC(=O)OC(=O)/C=C(/[O-])O, activation energy 41.6 ± 0.5 kcal/mol, ΔE -5.7 ± 0.4 kcal/mol

---

Start: C=CCC(=O)CC(=O)[O-]
* C=C/C=C(\[O-])CC(=O)O, activation energy 11.8 ± 0.4 kcal/mol, ΔE +4.6 ± 0.4 kcal/mol
* C=CCC(=C)[O-].O=C=O, activation energy 18.5 ± 0.4 kcal/mol, ΔE +15.2 ± 0.4 kcal/mol
* C=CCC(=O)OC(=C)[O-], activation energy 36.4 ± 0.4 kcal/mol, ΔE +18.4 ± 0.4 kcal/mol
* C=CCC(=O)/C=C(\[O-])O, activation energy 40.5 ± 0.4 kcal/mol, ΔE +3.5 ± 0.4 kcal/mol
* CC1CC(=O)C=C([O-])O1, activation energy 44.0 ± 0.4 kcal/mol, ΔE -10.6 ± 0.4 kcal/mol

---

Start: N#Cc1ccc(C(=O)CC(=O)[O-])cc1
* C=C([O-])c1ccc(C#N)cc1.O=C=O, activation energy 12.9 ± 1.0 kcal/mol, ΔE +8.4 ± 1.0 kcal/mol
* C=C([O-])OC(=O)c1ccc(C#N)cc1, activation energy 32.8 ± 1.0 kcal/mol, ΔE +20.4 ± 1.0 kcal/mol
* N#Cc1ccc(C(=O)/C=C(\[O-])O)cc1, activation energy 39.1 ± 1.0 kcal/mol, ΔE +2.4 ± 1.0 kcal/mol

---

Start: NC(=O)C(=O)CC(=O)[O-]
* C=C([O-])C(N)=O.O=C=O, activation energy 22.0 ± 0.6 kcal/mol, ΔE +17.9 ± 0.6 kcal/mol
* C=C([O-])OC(=O)C(N)=O, activation energy 39.0 ± 0.6 kcal/mol, ΔE +23.3 ± 0.6 kcal/mol
* NC1([O-])CC(=O)OC1=O, activation energy 42.7 ± 0.6 kcal/mol, ΔE +24.6 ± 0.6 kcal/mol
* NC(=O)C(=O)/C=C(\[O-])O, activation energy 44.7 ± 0.7 kcal/mol, ΔE +6.7 ± 0.6 kcal/mol
* N=C(O)C(=O)CC(=O)[O-], activation energy 49.0 ± 0.6 kcal/mol, ΔE +16.4 ± 0.6 kcal/mol
* NC(=O)C(=O)/C=C(/[O-])O, activation energy 53.3 ± 0.7 kcal/mol, ΔE -6.8 ± 0.6 kcal/mol

---

Start: CC(C)(C)C(=O)CC(=O)[O-]
* C=C([O-])C(C)(C)C.O=C=O, activation energy 18.5 ± 0.4 kcal/mol, ΔE +17.7 ± 0.4 kcal/mol
* C=C([O-])OC(=O)C(C)(C)C, activation energy 35.2 ± 0.4 kcal/mol, ΔE +21.6 ± 0.4 kcal/mol
* CC(C)(C)C(=O)/C=C(\[O-])O, activation energy 41.5 ± 0.4 kcal/mol, ΔE +5.9 ± 0.4 kcal/mol
* CC(C)(C)C(=O)/C=C(/[O-])O, activation energy 42.7 ± 0.4 kcal/mol, ΔE -6.5 ± 0.4 kcal/mol
* CC1(C)CC([O-])(O)CC1=O, activation energy 57.7 ± 0.4 kcal/mol, ΔE +23.7 ± 0.4 kcal/mol
* C=C(C)C(C)(O)CC(=O)[O-], activation energy 76.2 ± 0.4 kcal/mol, ΔE +7.9 ± 0.4 kcal/mol
* COC(=O)CC([O-])=C(C)C, activation energy 83.4 ± 0.4 kcal/mol, ΔE +39.1 ± 0.4 kcal/mol

---

Start: COC(=O)C(=O)CC(=O)[O-]
* C=C([O-])C(=O)OC.O=C=O, activation energy 15.3 ± 0.4 kcal/mol, ΔE +8.6 ± 0.4 kcal/mol
* C=C([O-])OC(=O)C(=O)OC, activation energy 33.8 ± 0.4 kcal/mol, ΔE +22.2 ± 0.4 kcal/mol
* COC1(O)OC([O-])=CC1=O, activation energy 37.4 ± 0.5 kcal/mol, ΔE +1.9 ± 0.4 kcal/mol
* COC(=O)C(=O)/C=C(\[O-])O, activation energy 40.9 ± 0.5 kcal/mol, ΔE +0.8 ± 0.4 kcal/mol
* COC(=O)C(=O)/C=C(/[O-])O, activation energy 41.8 ± 0.4 kcal/mol, ΔE -9.3 ± 0.4 kcal/mol
* COC(=O)C1(O)C=C([O-])O1, activation energy 61.5 ± 0.5 kcal/mol, ΔE +35.9 ± 0.4 kcal/mol
* COC(=O)CC(=O)C(=O)[O-], activation energy 67.5 ± 0.4 kcal/mol, ΔE -2.0 ± 0.4 kcal/mol

---

Start: C=C(C)C(=O)CC(=O)[O-]
* C=C(C)C(=C)[O-].O=C=O, activation energy 17.1 ± 0.4 kcal/mol, ΔE +13.0 ± 0.4 kcal/mol
* CC1=C([O-])CC(=O)OC1, activation energy 17.8 ± 0.4 kcal/mol, ΔE +10.9 ± 0.4 kcal/mol
* C=C([O-])OC(=O)C(=C)C, activation energy 35.4 ± 0.4 kcal/mol, ΔE +22.6 ± 0.4 kcal/mol
* C=C(C)C(=O)/C=C(/[O-])O, activation energy 42.2 ± 0.4 kcal/mol, ΔE -8.1 ± 0.4 kcal/mol

---

Start: O=C([O-])CC(=O)CO
* C=C([O-])CO.O=C=O, activation energy 15.6 ± 0.3 kcal/mol, ΔE +12.4 ± 0.3 kcal/mol
* O=C(O)C/C([O-])=C/O, activation energy 20.1 ± 0.3 kcal/mol, ΔE +15.4 ± 0.3 kcal/mol
* O=C1COC([O-])(O)C1, activation energy 26.7 ± 0.3 kcal/mol, ΔE +22.2 ± 0.3 kcal/mol
* O=C(/C=C(/[O-])O)CO, activation energy 40.3 ± 0.3 kcal/mol, ΔE -7.5 ± 0.3 kcal/mol
* O=C1CC([O-])(O)CO1, activation energy 49.0 ± 0.3 kcal/mol, ΔE +14.7 ± 0.3 kcal/mol

---

Start: CC#CC(=O)CC(=O)[O-]
* CC1=C=C([O-])CC(=O)O1, activation energy 11.5 ± 0.4 kcal/mol, ΔE +7.2 ± 0.4 kcal/mol
* C=C([O-])C#CC.O=C=O, activation energy 14.5 ± 0.4 kcal/mol, ΔE +13.2 ± 0.4 kcal/mol
* C/[C-]=C1\OC(=O)CC1=O, activation energy 18.6 ± 0.4 kcal/mol, ΔE +18.2 ± 0.4 kcal/mol
* C=C([O-])OC(=O)C#CC, activation energy 36.0 ± 0.4 kcal/mol, ΔE +19.6 ± 0.4 kcal/mol
* CC#CC(=O)/C=C(/[O-])O, activation energy 37.5 ± 0.4 kcal/mol, ΔE -10.8 ± 0.4 kcal/mol

---

Start: O=C([O-])CC(=O)C(=O)O
* O=C(O)CC(=O)C(=O)[O-], activation energy 3.5 ± 0.4 kcal/mol, ΔE -17.3 ± 0.4 kcal/mol
* C=C([O-])C(=O)O.O=C=O, activation energy 14.1 ± 0.4 kcal/mol, ΔE +7.0 ± 0.4 kcal/mol

---

Start: C=CC(=O)CC(=O)[O-]
* O=C1CC([O-])=CCO1, activation energy 16.0 ± 0.3 kcal/mol, ΔE +9.1 ± 0.3 kcal/mol
* C=CC(=C)[O-].O=C=O, activation energy 18.6 ± 0.3 kcal/mol, ΔE +14.0 ± 0.3 kcal/mol
* C=CC(=O)OC(=C)[O-], activation energy 39.2 ± 0.3 kcal/mol, ΔE +22.1 ± 0.3 kcal/mol
* CC1OC([O-])=CC1=O, activation energy 52.4 ± 0.3 kcal/mol, ΔE -15.3 ± 0.3 kcal/mol

---

Start: CC(C)C(=O)CC(=O)[O-]
* C=C([O-])C(C)C.O=C=O, activation energy 19.6 ± 0.4 kcal/mol, ΔE +15.3 ± 0.4 kcal/mol
* C=C(OC(=O)[O-])C(C)C, activation energy 20.5 ± 0.4 kcal/mol, ΔE +9.5 ± 0.4 kcal/mol
* CC(C)=C([O-])CC(=O)O, activation energy 21.2 ± 0.4 kcal/mol, ΔE +18.6 ± 0.4 kcal/mol
* C=C([O-])OC(=O)C(C)C, activation energy 36.9 ± 0.4 kcal/mol, ΔE +22.7 ± 0.4 kcal/mol